CN(C)C1CO1 with 5 partners: lowest computed barriers found (gas phase, no zero-point energy; relative to the pair in contact; products in contact; ±2 kJ/mol)

ammonium: C[NH+](C)C1CO1.N, barrier 8 kJ/mol, ΔE -37 kJ/mol
methoxide: COCC([O-])N(C)C, barrier 22 kJ/mol, ΔE -119 kJ/mol
cyanomethanide: CN(C)C([O-])CCC#N, barrier 45 kJ/mol, ΔE -178 kJ/mol
azide ion: CN(C)C([O-])CN=[N+]=[N-], barrier 67 kJ/mol, ΔE -7 kJ/mol
borohydride: B.CN(C)CC[O-], barrier 73 kJ/mol, ΔE 48 kJ/mol